Isomers by computed energy, kcal/mol (gas phase, electronic energies; best shapes found; from a machine-learned potential)

CNPSC(N)=O < CNPOC(N)=S < CNPSC(=N)O
0.0, 0.4 ± 0.5, 11.7 ± 0.5

---

NCC(Cl)c1ccco1 < NC/C=C1/C=CC(Cl)O1 < NC/C(Cl)=C1\C=CCO1 < Cl[C@@H]1CN[C@@]12C=CCO2 < Cl[C@@H]1CN[C@H]2CC=C1O2 < [NH3+]C[C-](Cl)c1ccco1
0.0, 11.9 ± 0.6, 14.5 ± 0.7, 23.2 ± 0.6, 37.7 ± 0.6, 57.9 ± 0.6

---

C=C(F)N(/N=C/C)PC < C=CNN(PC)C(=C)F < C=C(F)N(/[NH+]=C/C)[P-]C
0.0, 9.6 ± 0.6, 40.1 ± 0.6

---

ON1CCP(F)C1 < CC1N(O)CP1F < C/C=[N+](\[O-])CPF < C=CN(O)CPF
0.0, 14.1 ± 0.5, 18.5 ± 0.5, 27.1 ± 0.5

---

CCC#N < [C-]#[N+]CC < CC1=NC1 < CC1C=N1
0.0, 22.6 ± 0.3, 39.6 ± 0.3, 44.7 ± 0.3

---

C[C@H]1C=N[C@H](O)[C@H]1O < CC1=CN[C@H](O)[C@H]1O < C[C@@H]1C(O)=CO[C@H]1N < C[C@@H](C=N)[C@H](O)C=O
0.0, 1.3 ± 0.6, 6.8 ± 0.6, 7.1 ± 0.6